Computed reactant, transition state and product (electronic energies, gas phase; ±3 kJ/mol)

CC/N=N\CC(C)(N)S → CC/N=N\CC(C)=N.S (loss of hydrogen sulfide)

Start (Å)
C -1.6 -1.2 -2.5
C -1.1 0.2 -2.4
N 0.4 0.0 -2.1
N 0.8 0.1 -0.9
C -0.1 0.3 0.2
C 0.7 0.1 1.5
C 1.8 1.1 1.7
N -0.3 0.3 2.6
S 1.3 -1.7 1.6
H -2.7 -1.2 -2.7
H -1.6 -1.8 -1.5
H -1.1 -1.8 -3.2
H -1.6 0.8 -1.6
H -1.1 0.7 -3.3
H -1.0 -0.3 0.2
H -0.4 1.4 0.2
H 2.3 0.9 2.6
H 1.4 2.1 1.7
H 2.5 0.9 0.9
H 0.2 0.2 3.5
H -1.0 -0.4 2.6
H 2.0 -1.6 0.4

Saddle point (Å), 164 kJ/mol above the start
C -1.2 -1.0 -2.5
C -0.9 0.5 -2.4
N 0.5 0.7 -2.0
N 0.8 0.8 -0.8
C -0.2 0.7 0.3
C 0.5 0.5 1.6
C 1.8 1.1 1.8
N -0.2 -0.1 2.5
S 0.4 -2.3 1.1
H -2.2 -1.2 -2.8
H -1.0 -1.6 -1.6
H -0.5 -1.5 -3.2
H -1.6 0.9 -1.6
H -1.1 1.0 -3.3
H -0.9 -0.1 0.1
H -0.7 1.7 0.3
H 2.2 0.9 2.8
H 1.8 2.2 1.6
H 2.5 0.7 1.1
H 0.3 -0.3 3.4
H -0.9 -0.8 2.3
H 0.4 -3.5 0.4

Product (Å), 48 kJ/mol from the start
C -0.6 -1.1 -2.7
C -0.6 0.4 -2.4
N 0.8 0.8 -1.9
N 1.0 0.9 -0.7
C -0.0 0.6 0.3
C 0.6 0.5 1.7
C 1.5 1.7 2.0
N 0.3 -0.4 2.4
S -1.1 -3.2 0.9
H -1.6 -1.3 -3.2
H -0.5 -1.7 -1.8
H 0.2 -1.3 -3.4
H -1.4 0.7 -1.7
H -0.7 1.0 -3.3
H -0.6 -0.3 0.1
H -0.7 1.5 0.3
H 1.9 1.6 3.1
H 1.0 2.6 1.9
H 2.4 1.7 1.4
H 0.8 -0.4 3.3
H -0.7 -2.2 1.6
H -2.4 -3.0 1.3

Bond lengths, start to saddle to product (Å; atoms in order): C6-S9 1.85, 2.87, 4.22; N8-H21 1.01, 1.03, 2.16; S9-H21 2.80, 2.33, 1.35